Calculated relative energies of isomers, kJ/mol (gas phase, electronic energies; best shapes found; ±1.5 kJ/mol)

isomer,energy
C=C=C(C=C=O)CCO,0
C=CC1=C=C(O)OCC1,32
CC1=C(CCO)C1=C=O,117
C=C=C(C#CO)CCO,130
C=C=C1CCOC1[C]O,173